Loss of ethylene, calculated (gas phase, electronic energies; products apart; closed-shell steps only; from a machine-learned potential)

barrier, reaction energy in kcal/mol
- CC/C(O)=C/C(C)(CC)N=O → C=C.CC/C(O)=C/C(C)=N\O: 40.6 ± 0.8, +5.1 ± 0.8
- CCCC(=S)C(C)(N)F → C=C.C=C(S)C(C)(N)F: 49.8 ± 0.6, +26.6 ± 0.6
- C/C=C(/Br)C(C)(C)CC → C=C.CCC(Br)=C(C)C: 57.8 ± 0.6, +20.6 ± 0.7
- CCOC(F)(N=N)SC → C=C.CSC(O)(F)N=N: 65.2 ± 0.6, +15.0 ± 0.6
- CC[C@H]1C[C@H](O)C1=O → C=C.OC1=CCC1O: 66.3 ± 0.4, +40.1 ± 0.3
- C=C(C)C(=S)CC → C=C.CC(C)=C=S: 68.7 ± 0.5, +32.3 ± 0.5
- CCS/C(O)=C\CCl → C=C.O/C(S)=C/CCl: 70.6 ± 2.1, +26.4 ± 0.6
- C=C(C)N([SiH3])CC → C=C.C=C(C)N[SiH3]: 82.2 ± 0.5, +18.3 ± 0.5
- C=C(CC)C1(C)CSCC1=C → C=C.C=CC1(C)CSCC1=C: 82.6 ± 2.1, +26.5 ± 0.8
- CCCCC(N)/C=C(/C)Br → C=C.CCC(N)/C=C(/C)Br: 95.9 ± 2.1, +24.8 ± 0.7